Isomers, calculated energies in kJ/mol (electronic energies, gas phase; best shapes found; machine-learned potential)

isomer,energy
[NH2+]=CC(=O)O,0
C=[NH+]C(=O)O,16 ± 2
N=CC(O)=[OH+],57 ± 1
[NH2+]=C=C(O)O,177 ± 2

---

isomer,energy
CCC1CCNC(=S)S1,0
CCC1CCN=C(S)S1,41 ± 3
CCC(S)CCN=C=S,56 ± 3
C/C=C/CCNC(=S)S,80 ± 3
CC/C=C/CNC(=S)S,85 ± 3
C=CC(CC)SC(=N)S,112 ± 3
CCC(CC=N)SC=S,112 ± 3
C=NC(=S)SC(C)CC,112 ± 3

---

isomer,energy
C[C@H]1C(=O)S[C@@]1(C)NCC#N,0
CC(=C=O)C(C)(S)NCC#N,75 ± 3
C[C@H]1C(=O)N=C=CN[C@@]1(C)S,141 ± 3
C[C@H]1C(=O)N=C=CN[C@]1(C)S,155 ± 3
CC(=C=O)C(C)([S-])[NH2+]CC#N,161 ± 3

---

isomer,energy
C/N=C1/[C@@H](C)S[C@H]1N,0
C/C=C(/C=S)N(C)N,125 ± 2
C/C=C1/C(S)NN1C,152 ± 2
C/C=C(/C[S-])[N+](C)=N,272 ± 9

---

isomer,energy
O=C1O[C@H]2CC[C@@H]1C2,0
O=C(O)C1CC=CC1,11 ± 1
OC(O)=C1CC=CC1,115 ± 1
C=CC1CC=C(O)O1,155 ± 1
OC1(O)[C@H]2C=C[C@@H]1C2,212 ± 1

---

isomer,energy
C[C@H](CO)[C@H](S)C=O,0
CC(CO)COC=S,19 ± 2
C[C@H](CO)[C@@H](O)C=S,25 ± 2
C/C(=C\C(O)S)CO,39 ± 2
C[C@H](CO)[C@H]1O[C@@H]1S,85 ± 2